Loss of water, calculated (gas phase, electronic energies; products apart, ions in contact; closed-shell steps only; ±0.5 kcal/mol)

(reaction energy; kcal/mol)
CC/C(C)=N\[OH2+] → CCC#[N+]C.O: -51.3
C/C(=N\[OH2+])C(F)(F)F → CC#[N+]C(F)(F)F.O: -47.6
[OH2+]/N=C/CC(F)(F)F → C#[N+]CC(F)(F)F.O: -44.0
C/C(CF)=N/[OH2+] → FCC1=[NH+]C1.O: -20.2
CO/C(C)=N\[OH2+] → COC1=[NH+]C1.O: -21.2
CN/C(F)=C\CO → C=C/C(F)=N/C.O: +0.4
C/C(F)=N\[OH2+] → C[N+]#CF.O: -22.0
CCC(C)N(C)O → C=NC(C)CC.O: -23.1
C=COC(F)CN(C)O → C=COC(F)/C=N/C.O: -22.0
C=C=CC(O)(CC)CBr → C=C=C/C(=C\Br)CC.O: +12.7